Calculated relative energies of isomers, kcal/mol (electronic energies, gas phase; best shapes found; from a machine-learned potential)

CCC(N)(Br)CCN < CCC(N)(CN)CBr < CC(N)(CBr)CCN
0.0, 4.7 ± 0.6, 6.2 ± 0.6

O=C1COS/C1=C1/[C@H]2C[C@@H]12 < C=C1C=C1C(=S)C(=O)CO < OCC1=C([S-])C2=CCC2=[O+]1 < O=C(CO)C(=S)C1=C2CC21 < O=C1CO[C@@]23C[C@@H]2C3=C1S
0.0, 1.4 ± 0.7, 20.8 ± 2.1, 23.3 ± 0.7, 42.1 ± 0.7

O=C/C(=C\OP(S)N=O)NO < O=C[C@@]1(O/N=P\S)NO[C@H]1O < O=[NH+]P([S-])O/C=C1/NOC1O < O=NP(S)O/C=C1/NOC1O
0.0, 1.9 ± 2.1, 14.7 ± 2.1, 15.3 ± 2.1

C=NC(=P)/C=C/OC < CO/C=C1\CN=C1P < C/N=C1\P\C1=C\OC < C/N=C1\P\C1=C/OC < C=NC(P)=C=COC
0.0, 11.0 ± 0.6, 14.1 ± 0.6, 15.6 ± 0.6, 22.6 ± 0.6